Retro-[2+2] cycloaddition, calculated (electronic energies, gas phase; products apart; closed-shell steps only)

barrier, reaction energy in kcal/mol
- C1=NSCC12OCO2 → C=O.O=C1C=NSC1: 36.4 ± 0.6, -4.7 ± 0.6
- C/C=C/[C@@H]1NO[C@H]1N → C/C=C/C=N.NC=O: 43.7 ± 2.1, -46.6 ± 0.6
- C=C[C@@]1(C)CS[C@@H]1NN=C → C=C/C(C)=C/NN=C.C=S: 44.6 ± 0.7, 25.4 ± 0.7
- C#C[C@@]1(C)C[C@@H](O)O1 → C#CC(=C)C.O=CO: 49.6 ± 0.3, -8.1 ± 0.3
- C[C@@H]1SC[C@]1(C)O → C/C=C(/C)O.C=S: 59.5 ± 2.1, 29.2 ± 0.5
- FC1(F)COC1(Cl)Br → C=C(F)F.O=C(Cl)Br: 67.8 ± 0.6, -1.6 ± 0.6